Loss of ethane, calculated (gas phase, no zero-point energy; closed-shell steps only; from a machine-learned potential)

barrier in kcal/mol
CC[C@]1(C(C)=S)C=C[C@H]1F | CC.CC(=S)C1=C(F)C=C1 | 84.8 ± 2.1
CCC(C)(O)N(C[SiH3])SC | CC.CSN(C[SiH3])C(C)=O | 78.6 ± 0.7
CCC(=O)CCCN | CC.O=C1CCCN1 | 73.5 ± 0.6
C=C(C)C(C)COCC | C=C(C)C(C)C=O.CC | 90.9 ± 2.0
CCC(C)(N)CC1(C)CC1 | CC.CC(=N)CC1(C)CC1 | 97.3 ± 0.7
CCC(P)(CO)C(=O)F | CC.O=C(F)C(=P)CO | 89.2 ± 0.7
CCC(C)(CO)C(C)C | C=C(CO)C(C)C.CC | 109.9 ± 0.4
CCC/C=C(/C)P | C=CC(C)=P.CC | 72.3 ± 0.5
CCN(N)/C=C(/C)O | CC.CC(=O)/C=N/N | 58.6 ± 0.6
CCC1COP(C)/C1=C/P | CC.CP1OCC=C1C=P | 68.9 ± 0.7
C=CC(S)(CC)CCCO | C=CC(=S)CCCO.CC | 74.2 ± 0.7